Lowest calculated barriers found (gas phase, no zero-point energy; reactants and products apart; closed-shell steps only; from a machine-learned potential)

Start: CNOC1CC1=O
- CNCC(=O)C=O: energy change -2.89 ± 0.02 eV, barrier 1.33 ± 0.09 eV
- CNC(=O)CC=O: energy change -4.04 ± 0.02 eV, barrier 1.36 ± 0.02 eV
- C[NH2+]OC1=C([O-])C1: energy change +2.37 ± 0.02 eV, barrier 2.47 ± 0.02 eV  ([1,3] hydrogen shift)
- C=C(C=O)ONC: energy change -1.19 ± 0.02 eV, barrier 2.58 ± 0.02 eV
Start: C/C(F)=N/C(N)N(O)S
- C/C(F)=N/C(N)N=S.O: energy change -0.39 ± 0.09 eV, barrier 1.69 ± 0.03 eV  (loss of water)
- CC(F)/N=C/N.O=NS: energy change +0.39 ± 0.03 eV, barrier 1.77 ± 0.03 eV
- C/C(F)=N/C(N)=N/S.O: energy change -1.64 ± 0.03 eV, barrier 2.28 ± 0.09 eV  (loss of water)
- C/C(F)=N/C(N)N=O.S: energy change +0.56 ± 0.03 eV, barrier 2.41 ± 0.03 eV  (loss of hydrogen sulfide)
- C=C(F)/N=C/N.ONS: energy change +0.79 ± 0.03 eV, barrier 2.83 ± 0.03 eV
Start: CCOCCSC(C)O
- CC=O.CCOCCS: energy change +0.64 ± 0.03 eV, barrier 2.16 ± 0.03 eV  (loss of acetaldehyde)
- C=CO.CCOCCS: energy change +1.04 ± 0.03 eV, barrier 2.98 ± 0.03 eV
- C=C.CC(O)SCCO: energy change +0.78 ± 0.03 eV, barrier 3.31 ± 0.03 eV  (loss of ethylene)
- CCO[C@H](C)S[C@@H](C)O: energy change -0.21 ± 0.03 eV, barrier 3.89 ± 0.03 eV
- C.CCOCCSC=O: energy change +0.26 ± 0.03 eV, barrier 3.91 ± 0.03 eV  (loss of methane)
Start: O=NC(=C=S)C1CCC1
- O[N-]C(C#[S+])=C1CCC1: energy change +1.43 ± 0.03 eV, barrier 1.79 ± 0.03 eV  ([1,4] hydrogen shift)
- O=NCCCC=C=C=S: energy change +0.45 ± 0.03 eV, barrier 2.53 ± 0.03 eV
- O=NC1=CCCCC1=S: energy change -1.13 ± 0.03 eV, barrier 2.61 ± 0.03 eV  ([1,3] shift of a group)
- O=[N+]=C1[C@@H]2C[C@@H](C2)[C@H]1[S-]: energy change +0.83 ± 0.09 eV, barrier 2.91 ± 0.09 eV
Start: CC[C@]1(C(=N)CF)N[C@@H]1N
- CC/C(NC=[NH2+])=C(\[NH-])CF: energy change +0.71 ± 0.03 eV, barrier 2.05 ± 0.03 eV  (ring opening)
- CCC(N)(C=N)C(=N)CF: energy change -0.50 ± 0.03 eV, barrier 2.08 ± 0.03 eV
- CC[C-]1[NH2+]C1N.N#CCF: energy change +2.76 ± 0.03 eV, barrier 2.52 ± 0.03 eV
- CCC1(C(=N)CF)C=N1.N: energy change +1.08 ± 0.03 eV, barrier 2.58 ± 0.03 eV  (loss of ammonia)
- CCC(/N=C/N)C(=N)CF: energy change -0.78 ± 0.03 eV, barrier 2.98 ± 0.03 eV
Start: C=C=C(C)OC.NCCC1=CC1
- C=C[C@](C)(OC)[C@@H]1C/C1=C/CN: energy change -2.01 ± 0.04 eV, barrier 1.54 ± 0.04 eV  (addition)
Start: CC1=C(O)C1(C)CCl
- C/C([C]O)=C(\C)CCl: energy change +0.44 ± 0.02 eV, barrier 1.14 ± 0.02 eV  (ring opening)
- CC(=C=O)C(C)CCl: energy change -1.44 ± 0.02 eV, barrier 2.57 ± 0.03 eV
- C=C=C(O)C(C)CCl: energy change -0.60 ± 0.02 eV, barrier 2.77 ± 0.02 eV
- C[C@H]1C(=O)[C@@]1(C)CCl: energy change -0.75 ± 0.02 eV, barrier 2.94 ± 0.02 eV
- C[C@H]1C(=O)[C@]1(C)CCl: energy change -0.75 ± 0.02 eV, barrier 3.01 ± 0.02 eV
- C.CC1=C(CCl)C1=O: energy change +0.19 ± 0.02 eV, barrier 3.40 ± 0.02 eV  (loss of methane)
Start: CO[C@](C)(CN)[C@H](C)Cl
- COC(Cl)(CN)C(C)C: energy change -0.13 ± 0.03 eV, barrier 2.75 ± 0.03 eV
- C/C(=C/N)C(C)Cl.CO: energy change +0.58 ± 0.03 eV, barrier 2.96 ± 0.03 eV  (loss of methanol)
- C=C(CN)C(C)Cl.CO: energy change +0.82 ± 0.03 eV, barrier 3.08 ± 0.03 eV  (loss of methanol)
- C=O.C[C@@H](CN)[C@H](C)Cl: energy change +0.49 ± 0.03 eV, barrier 3.72 ± 0.09 eV  (loss of formaldehyde)
- CCCl.CO/C(C)=C/N: energy change +1.03 ± 0.03 eV, barrier 3.88 ± 0.09 eV